Isomers by computed energy, kcal/mol (gas phase, electronic energies; best shapes found; ±0.6 kcal/mol)

COC/C=C/N(C)C < C=CC(OC)N(C)C < CC(C=[N+](C)C)C[O-]
0.0, 1.1, 36.2